CSC(=O)CC(F)(F)F with 6 partners: lowest computed barriers found (gas phase, electronic energies; reactants and products apart; ±0.9 kcal/mol)

| partner | products | barrier (kcal/mol) | reaction energy (kcal/mol) |
|---|---|---|---|
| formic acid | CSC(O)(CC(F)(F)F)OC=O | 17 | 3 |
| methylamine | CNC(=O)CC(F)(F)F.CS | 28 | -9 |
| hydroxylamine | CS.O=C(CC(F)(F)F)NO | 34 | -3 |
| methyl vinyl ether | COC(C)O/C(=C\C(F)(F)F)SC | 34 | 1 |
| furan | CS[C@@]1(CC(F)(F)F)O[C@@H]2C=C[C@H]1O2 | 35 | 14 |
| imidazole | CS[C@@]1(CC(F)(F)F)O[C@@H]2N=C[C@H]1N2 | 39 | 21 |